Loss of hydrogen, calculated reaction energy and barrier (gas phase, no zero-point energy; products apart; closed-shell steps only; ±0.5 kcal/mol)

reaction energy, barrier in kcal/mol
COC[SiH2]C | CO/C=[SiH]/C.[H][H] | 53 | 87
COCC[SiH3] | COCC=[SiH2].[H][H] | 56 | 94
C=C[SiH2]C | C=C=[SiH]C.[H][H] | 63 | 101
CC(C)C[SiH2]N(C)C | CN(C)[Si@H]1C[C@@H](C)C1.[H][H] | 27 | 79
C[SiH2]C(C)C | C=[SiH]C(C)C.[H][H] | 57 | 91
CO[SiH2]C[Si](C)(C)C | C[Si](C)(C)C[SiH]1CO1.[H][H] | 47 | 88